Computed reactions and their energies (gas phase, no zero-point energy; products apart; ±0.5 kcal/mol)

**BCC(=C\O)/N=C/CC**

| product | reaction energy (kcal/mol) | kind |
|---|---|---|
| CCCN1BC/C1=C\O | -29 |  |
| CCC1=[NH+]/C(=C/O)C[BH2-]1 | -17 |  |
| CCC1BCC(CO)=N1 | -20 |  |
| BC/C(=C\O)N/C=C\C | +4 | [1,3] hydrogen shift |

---

**NC1CN=N1**

| product | reaction energy (kcal/mol) | kind |
|---|---|---|
| C=N/N=C/N | -19 | ring opening |
| C=CN.N#N | -58 | retro-[2+2] cycloaddition |
| NC1=[NH+][N-]C1 | +30 | [1,2] hydrogen shift |
| C1NN2NC12 | +35 |  |
| NC1=CN=N1.[H][H] | +65 | loss of hydrogen |